Easiest reactions found, calculated (gas phase, no zero-point energy; reactants and products apart; closed-shell steps only)

B/C=C\N=C/C.C=C1NC1(C)Br
1. C/C=[N+]1\C=C[BH-]1CC1NC1(C)Br; ΔE -50 ± 1 kcal/mol; barrier -5 ± 1 kcal/mol
2. C/C=[N+]1/[BH2-][C@H](CC2=N[C@@]2(C)Br)C1; ΔE -43 ± 1 kcal/mol; barrier 17 ± 1 kcal/mol
C#CNCC(C)(N)CON
1. CC1(CON)CN[C]CN1; ΔE 1 ± 1 kcal/mol; barrier 64 ± 1 kcal/mol
2. C#CNC/C(C)=C/ON.N; ΔE 17 ± 1 kcal/mol; barrier 77 ± 1 kcal/mol
3. C=C1CC(N)(CON)CN1; ΔE -34 ± 1 kcal/mol; barrier 82 ± 1 kcal/mol
C=C=C(CCC)N=C
1. C=C1CN=C1CCC; ΔE -13 ± 1 kcal/mol; barrier 29 ± 1 kcal/mol
2. C#C/C(CCC)=N\C; ΔE -3 ± 1 kcal/mol; barrier 40 ± 1 kcal/mol
3. C#N.CC#CCCC; ΔE -1 ± 1 kcal/mol; barrier 43 ± 1 kcal/mol
4. C=C1/C(=N/C)C1CC; ΔE 13 ± 1 kcal/mol; barrier 69 ± 1 kcal/mol
5. C=C1CCC/C1=N/C; ΔE -31 ± 1 kcal/mol; barrier 70 ± 2 kcal/mol
C[C@H]1C[C@](C)(O)SC1(O)O
1. C[C@@H](C[C@](C)(O)S)C(=O)O; ΔE -7 ± 1 kcal/mol; barrier 34 ± 1 kcal/mol
2. C[C@H]1C[C@](C)(O)SC1=O.O; ΔE -2 ± 1 kcal/mol; barrier 43 ± 1 kcal/mol
3. CC(=O)CC(C)C(O)(O)S; ΔE 6 ± 1 kcal/mol; barrier 45 ± 1 kcal/mol
4. C=C(O)CC(C)C(O)(O)S; ΔE 18 ± 1 kcal/mol; barrier 57 ± 1 kcal/mol
5. C=C1CC(C)C(O)(O)S1.O; ΔE 15 ± 1 kcal/mol; barrier 66 ± 1 kcal/mol
6. CC1=CC(C)C(O)(O)S1.O; ΔE 14 ± 1 kcal/mol; barrier 71 ± 1 kcal/mol
7. CC1=C(O)SC(C)(O)C1.O; ΔE 17 ± 1 kcal/mol; barrier 71 ± 1 kcal/mol
8. C[C@H]1C[C@H](O)CSC1(O)O; ΔE 1 ± 1 kcal/mol; barrier 82 ± 1 kcal/mol
C1#[N+][N-]CO1.C=C(O)C(=O)S
1. C=C(O)C(=O)SC1=[NH+][N-]CO1; ΔE -34 ± 1 kcal/mol; barrier 23 ± 1 kcal/mol
CCN1[SiH2]NN=C(F)C1=O
1. C/C=N/C(=O)/C(F)=N\N[SiH3]; ΔE 42 ± 1 kcal/mol; barrier 78 ± 1 kcal/mol
2. CC[N+]1=C(O)C(F)=NN[SiH-]1; ΔE 43 ± 1 kcal/mol; barrier 90 ± 1 kcal/mol